Computed reactions, easiest found (gas phase, no zero-point energy; reactants and products apart; closed-shell steps only)

# CBC.COC(=O)/C=C\Cl

| product | barrier (kcal/mol) | reaction energy (kcal/mol) | kind |
|---|---|---|---|
| COC(=O)C(CCl)B(C)C | 6 ± 1 | -38 ± 1 | addition |
| CO/C(O)=C/C(Cl)B(C)C | 45 ± 1 | -15 ± 1 | addition |
| CBCC(Cl)/C=C(\O)OC | 55 ± 1 | -3 ± 1 | addition |

* * *

# C=CN1C(C)=C(Cl)CC1C

| product | barrier (kcal/mol) | reaction energy (kcal/mol) | kind |
|---|---|---|---|
| C[C@H]1C=C(Cl)[C@]2(C)[C@H](C)N12 | 58 ± 1 | 10 ± 1 |  |
| C=C.CC1=NC(C)C=C1Cl | 71 ± 1 | 15 ± 1 | loss of ethylene |
| C#C.CC1=N[C@H](C)C[C@@H]1Cl | 73 ± 1 | 32 ± 1 | loss of acetylene |
| C=CC/C(Cl)=C(/C)NC=C | 79 ± 1 | 18 ± 1 |  |

* * *

# CC1(/C(N)=N/S)CCS1

| product | barrier (kcal/mol) | reaction energy (kcal/mol) | kind |
|---|---|---|---|
| C/C(CC=S)=C(\N)NS | 57 ± 2 | 16 ± 1 |  |
| N/C(=N\S)C1CCSC1 | 78 ± 1 | -12 ± 1 |  |

* * *

# COC(=O)/C=C/CO.F

| product | barrier (kcal/mol) | reaction energy (kcal/mol) | kind |
|---|---|---|---|
| COC(=O)CC(F)CO | 42 ± 1 | -14 ± 1 | addition |
| COC(=O)C(F)CCO | 55 ± 1 | -10 ± 1 | addition |

* * *

# COC(=O)/C=C/C(F)(F)F.P

| product | barrier (kcal/mol) | reaction energy (kcal/mol) | kind |
|---|---|---|---|
| COC(=O)CC(P)C(F)(F)F | 40 ± 1 | -26 ± 1 | addition |

* * *

# C/C=C/C(=O)OC.CP(C)C

| product | barrier (kcal/mol) | reaction energy (kcal/mol) | kind |
|---|---|---|---|
| COC(=O)CC(C)CP(C)C | 81 ± 1 | -19 ± 1 | addition |
| C/C=C/C(C)=O.COP(C)C | 109 ± 1 | 4 ± 1 |  |

* * *

# CC[C@](C)(O)[C@](C)(O)[C@H](C)N

| product | barrier (kcal/mol) | reaction energy (kcal/mol) | kind |
|---|---|---|---|
| CCC(C)=O.C[C@@H](O)[C@H](C)N | 88 ± 1 | 10 ± 1 |  |
| CC.CC(=O)[C@](C)(O)[C@H](C)N | 90 ± 1 | 7 ± 1 | loss of ethane |
| C.CCC(=O)[C@](C)(O)[C@H](C)N | 94 ± 1 | 5 ± 1 | loss of methane |

* * *

# C=P.COC(=O)/C=C\C(=O)O

| product | barrier (kcal/mol) | reaction energy (kcal/mol) | kind |
|---|---|---|---|
| C=PC(CC(=O)O)C(=O)OC | 24 ± 1 | -30 ± 1 | addition |
| COC(=O)/C=C\C(=O)OCP | 30 ± 1 | -12 ± 1 | addition |
| COC(=C=CC(=O)O)OPC | 39 ± 1 | 7 ± 1 | addition |